Reactions found by calculation (electronic energies, gas phase; products apart; ±0.6 kcal/mol)

CS/[CH:4]=C(/S)[CH2:3][O:2][CH3:1]>>CS[CH2:4]C(S)=[CH2:3].[CH2:1]=[O:2]
broken C1–H5, O2–C3; formed C4–H5
barrier 54.0 kcal/mol   reaction energy 11.0 kcal/mol

COC/C([SH:1])=[CH:2]\SC>>COCC(=[S:1])[CH2:2]SC
broken S1–H3; formed C2–H3
barrier 57.6 kcal/mol   reaction energy -1.4 kcal/mol

CO[CH2:1]/C(S)=C\[S:2][CH3:3]>>CO/[CH:1]=C(\S)C=[S:2].[CH4:3]
broken C1–H4, S2–C3; formed C3–H4
barrier 67.2 kcal/mol   reaction energy 9.3 kcal/mol

CS/[CH:3]=C(/S)[CH2:2][O:1]C>>CS[CH:3](C(S)=[CH2:2])[O:1]C
broken O1–C2; formed O1–C3
barrier 68.4 kcal/mol   reaction energy 1.4 kcal/mol